Calculated start, saddle point and product (electronic energies, gas phase; from a machine-learned potential, ±1.5 kJ/mol)

C/C=C(\CCC)CCO → C=C(CC)CCC.C=O (loss of formaldehyde)

Start (Å)
C -0.367 -1.997 -1.774
C 0.178 -1.853 -0.387
C -0.103 -0.874 0.485
C -1.000 0.290 0.141
C -0.322 1.355 -0.726
C -1.268 2.494 -1.074
C 0.525 -0.873 1.852
C 1.520 0.268 2.023
O 2.582 0.189 1.089
H 0.438 -1.988 -2.511
H -1.063 -1.203 -2.031
H -0.885 -2.951 -1.883
H 0.848 -2.640 -0.057
H -1.353 0.759 1.063
H -1.891 -0.066 -0.380
H 0.047 0.882 -1.640
H 0.556 1.746 -0.208
H -1.622 2.993 -0.172
H -0.779 3.240 -1.699
H -2.141 2.122 -1.613
H 1.041 -1.818 2.024
H -0.250 -0.768 2.617
H 1.005 1.231 1.939
H 1.975 0.223 3.011
H 2.199 -0.073 0.246

Saddle point (Å), 191 kJ/mol above the start
C 0.084 -1.738 -1.782
C 0.564 -1.584 -0.355
C -0.176 -0.857 0.622
C -1.175 0.186 0.213
C -0.551 1.404 -0.481
C -1.613 2.415 -0.884
C 0.365 -0.844 1.909
C 1.928 0.213 1.607
O 2.498 -0.081 0.491
H 0.921 -1.968 -2.439
H -0.392 -0.836 -2.161
H -0.634 -2.554 -1.865
H 1.012 -2.493 0.042
H -1.721 0.525 1.095
H -1.907 -0.264 -0.463
H 0.015 1.084 -1.356
H 0.172 1.873 0.187
H -2.153 2.781 -0.010
H -1.171 3.272 -1.388
H -2.342 1.967 -1.560
H 0.862 -1.748 2.240
H -0.158 -0.303 2.688
H 1.479 1.208 1.705
H 2.415 -0.129 2.523
H 1.548 -0.840 -0.241

Product (Å), +73 kJ/mol from the start
C -0.114 -2.056 -1.601
C 0.647 -1.461 -0.420
C -0.250 -0.814 0.600
C -1.166 0.281 0.125
C -0.448 1.422 -0.595
C -1.409 2.534 -0.988
C -0.230 -1.191 1.882
C 2.453 0.604 1.809
O 2.962 0.689 0.719
H 0.572 -2.553 -2.286
H -0.644 -1.288 -2.163
H -0.846 -2.790 -1.263
H 1.236 -2.237 0.072
H -1.717 0.680 0.980
H -1.913 -0.140 -0.555
H 0.051 1.039 -1.486
H 0.341 1.819 0.047
H -1.892 2.961 -0.108
H -0.896 3.337 -1.512
H -2.195 2.153 -1.641
H 0.417 -1.990 2.222
H -0.873 -0.723 2.616
H 1.725 1.347 2.168
H 2.695 -0.216 2.499
H 1.360 -0.719 -0.786

Bond lengths, start to saddle to product (Å; atoms in order): C7–C8 1.52, 1.91, 3.23; O9–H25 0.96, 1.42, 2.61; C2–H25 2.77, 1.24, 1.09